Partners for C=C(C)C1=CC(=O)C=CC1=O: lowest computed barriers found (gas phase, no zero-point energy; relative to separate molecules; machine-learned potential)

| partner | products | barrier (kcal/mol) | reaction energy (kcal/mol) |
|---|---|---|---|
| methanethiol | CSC/C(C)=C1\CC(=O)C=CC1=O | 29.0 ± 0.9 | -18.6 ± 0.9 |
| ammonia | C/C(CN)=C1/CC(=O)C=CC1=O | 30.4 ± 0.9 | -7.5 ± 0.8 |
| formonitrile oxide | C=C(C)C1=CC(=O)[C@H]2C=NO[C@H]2C1=O | 9.2 ± 1.0 | -37.7 ± 1.0 |
| hydrazine | C=C(C)C1=C([O-])C=CC(=O)C1[NH2+]N | 15.4 ± 0.9 | +13.1 ± 0.9 |
| hydrogen sulfide | C=C(C)C1=CC(=O)C=CC1(O)S | 33.6 ± 2.2 | -4.6 ± 0.8 |